Substituent effects on [R]CC(=O)N=C ([1,3] hydrogen shift), computed (gas phase, no zero-point energy; closed-shell steps only; lowest routes found)

R = acetyl: C=NC(=O)CC(C)=O → C=N/C(O)=C\C(C)=O

| R | barrier (kcal/mol) | reaction energy (kcal/mol) |
|---|---|---|
| acetyl | 57.4 ± 0.6 | +9.9 ± 0.6 |
| methoxycarbonyl | 58.7 ± 0.6 | +12.1 ± 0.6 |
| carboxy | 60.8 ± 0.6 | +9.4 ± 0.6 |
| ethynyl | 61.9 ± 0.5 | +8.6 ± 0.5 |
| propynyl | 62.5 ± 0.6 | +9.0 ± 0.6 |
| mercapto | 63.7 ± 0.4 | +11.5 ± 0.4 |
| 4-cyanophenyl | 63.9 ± 0.9 | +10.1 ± 0.9 |
| 2-thienyl | 64.1 ± 0.7 | +10.4 ± 0.7 |
| dimethylamino | 65.3 ± 0.6 | +12.5 ± 0.6 |
| difluoromethyl | 66.0 ± 0.6 | +12.7 ± 0.6 |
| acetoxy | 69.8 ± 0.7 | +17.2 ± 0.6 |
| hydroxy | 70.8 ± 0.4 | +17.3 ± 0.4 |